Easiest reactions found, calculated (gas phase, electronic energies; reactants and products apart; machine-learned potential)

{"reactant": "CC=C=CCS.[OH+]=C1CN2C[BH-]12", "reactions_ev": [{"product": "CCC(=C/CS)/[O+]=C1/CN2C[BH-]12", "barrier": 1.94, "reaction_energy": -1.22, "error": 0.04, "type": "addition"}, {"product": "CCC(=C\\CS)/[O+]=C1/CN2C[BH-]12", "barrier": 2.16, "reaction_energy": -1.2, "error": 0.04, "type": "addition"}, {"product": "CC(/C=C\\CS)/[O+]=C1/CN2C[BH-]12", "barrier": 2.21, "reaction_energy": -1.27, "error": 0.04, "type": "addition"}]}


{"reactant": "CCC(O)(OC)C1C=C1", "reactions_ev": [{"product": "CCC(=O)C1C=C1.CO", "barrier": 1.86, "reaction_energy": 0.36, "error": 0.02, "type": "loss of methanol"}, {"product": "C1=CC1.CCC(=O)OC", "barrier": 1.91, "reaction_energy": -0.04, "error": 0.02}, {"product": "CC.COC(=O)C1C=C1", "barrier": 3.45, "reaction_energy": -0.2, "error": 0.02, "type": "loss of ethane"}]}


{"reactant": "CC[C@H]1C[C@@H](Br)N(C)C1", "reactions_ev": [{"product": "Br.CCC1C=CN(C)C1", "barrier": 1.19, "reaction_energy": 1.11, "error": 0.03, "type": "loss of hydrogen bromide"}, {"product": "CC[C@@H]1CN(C)C[C@@H]1Br", "barrier": 2.88, "reaction_energy": 0.4, "error": 0.03}, {"product": "C=N[C@H](Br)C[C@@H](C)CC", "barrier": 4.0, "reaction_energy": 0.67, "error": 0.09}]}


{"reactant": "CCOC(O)=C=CC(C)(C)C", "reactions_ev": [{"product": "C=C.CC(C)(C)/C=C\\C(=O)O", "barrier": 1.64, "reaction_energy": -0.86, "error": 0.02, "type": "loss of ethylene"}, {"product": "CCOC(=O)/C=C\\C(C)(C)C", "barrier": 1.8, "reaction_energy": -1.65, "error": 0.02, "type": "[1,3] hydrogen shift"}, {"product": "CC(C)(C)CC#CO.CC=O", "barrier": 2.28, "reaction_energy": 0.75, "error": 0.02, "type": "loss of acetaldehyde"}]}


{"reactant": "COC(=O)C1=CC(=O)NC1=O.O=CO", "reactions_ev": [{"product": "COC(=O)C1=CC(=O)N=C1OC(O)O", "barrier": 1.06, "reaction_energy": 0.73, "error": 0.04, "type": "addition"}, {"product": "CO/C(O)=C1\\C(=O)NC(=O)C1OC=O", "barrier": 1.23, "reaction_energy": -0.02, "error": 0.04, "type": "addition"}, {"product": "COC1=C2C(=O)NC(=O)[C@H]2O[C@H](O)O1", "barrier": 1.4, "reaction_energy": 0.67, "error": 0.04, "type": "[4+2] cycloaddition"}, {"product": "COC(=O)C1(OC=O)CC(=O)NC1=O", "barrier": 1.56, "reaction_energy": -0.55, "error": 0.04, "type": "addition"}]}


{"reactant": "C1=CCC=C1.N=C=NCN", "reactions_ev": [{"product": "N=C(NCN)C1C=CC=C1", "barrier": 1.24, "reaction_energy": -1.06, "error": 0.03, "type": "addition"}, {"product": "NC/N=C1\\N[C@H]2C=C[C@@H]1C2", "barrier": 1.28, "reaction_energy": -0.82, "error": 0.03, "type": "[4+2] cycloaddition"}, {"product": "NC/N=C1/N[C@H]2C=C[C@@H]1C2", "barrier": 1.37, "reaction_energy": -0.71, "error": 0.03, "type": "[4+2] cycloaddition"}, {"product": "N=C(/N=C/N)C1CC=CC1", "barrier": 1.46, "reaction_energy": -1.3, "error": 0.03, "type": "addition"}, {"product": "N=C(/N=C/N)C1C=CCC1", "barrier": 1.63, "reaction_energy": -1.37, "error": 0.03, "type": "addition"}, {"product": "N=C=NCNC1C=CCC1", "barrier": 2.64, "reaction_energy": -0.56, "error": 0.04, "type": "addition"}]}


{"reactant": "Br.C[Si](C)(C)C1=CC(=O)NC1=O", "reactions_ev": [{"product": "C[Si](C)(C)C1=CC(=O)NC1(O)Br", "barrier": 0.68, "reaction_energy": 0.13, "error": 0.04, "type": "addition"}, {"product": "C[Si](C)(C)C1(Br)CC(=O)NC1=O", "barrier": 1.57, "reaction_energy": -0.75, "error": 0.04, "type": "addition"}, {"product": "C=C(C(=O)NC(=O)Br)[Si](C)(C)C", "barrier": 2.61, "reaction_energy": 0.29, "error": 0.04}]}


{"reactant": "N=C=NCC(=O)O.c1c[nH]cn1", "reactions_ev": [{"product": "O=C(O)C/N=C1\\N[C@H]2C=N[C@@H]1N2", "barrier": 1.71, "reaction_energy": 0.31, "error": 0.04, "type": "[4+2] cycloaddition"}]}